Calculated relative energies of isomers, kJ/mol (gas phase, no zero-point energy; best shapes found)

isomer,energy
O=C=C1COC2(NCO2)C1=S,0
O=C=C1CO[C@H]2N[C@H](O2)C1=S,3 ± 3
C=NOCC(=C=O)C(=S)C=O,102 ± 3
O=C=C1CON2COC2C1=S,189 ± 3

isomer,energy
C/C(N)=C1/CNCC1C,0
C=C(C(C)=N)C(C)CN,25 ± 3
C[C@H](CN)[C@]1(C)CC1=N,115 ± 3

isomer,energy
C[C@H]1CCC[C@H]1C=O,0
CCCC(C)C=C=O,60 ± 1
C/C=C/CC/C=C\O,91 ± 1

isomer,energy
CN[C@H](F)[C@@H](C)C(=O)S,0
CN/C=C(\C)C(O)(F)S,58 ± 3
C/[NH+]=C/[C@H](C)[C@@](O)(F)[S-],86 ± 3

isomer,energy
CC(C=N)C(O)=C=O,0
C[C@H]1C2=C(O)ON[C@H]21,267 ± 2
C[C@H]1C(O)=C2ON[C@H]21,364 ± 2

isomer,energy
COC1=NC=CNC1Cl,0
CO[C@H]1N=CC=N[C@H]1Cl,84 ± 3
Cl[C@H]1NCC=N[C@]12CO2,87 ± 3
COC1=C(Cl)NCC=N1,89 ± 3
COC(=C\Cl)/N=C\C=N,148 ± 3

isomer,energy
C=C1OC[C@H]2CN[C@@]12C,0
C[C@@]12OC[C@H]3CN1[C@]32C,45 ± 3
C=COCC1CN=C1C,58 ± 3
C#C[C@]1(C)NC[C@@H]1CO,118 ± 3
CC1=[O+][CH-][C@H]2CN[C@@]12C,199 ± 9
C=C1OC[C-]2C[NH2+]C12C,258 ± 3

isomer,energy
C=CC(=O)C(N)=C=CC,0
CC#CC(=N)/C(O)=C\C,19 ± 3
C=C/C(O)=C(\N)C#CC,33 ± 3
CC1=C=C(N)C(O)=CC1,61 ± 3
CC=C=C(N)C1(O)C=C1,195 ± 3

isomer,energy
CC(C)=C/C(N=O)=C(/C)O,0
CC(=O)/C(=C\C(C)C)N=O,11 ± 3
C/C(O)=C(\N=O)[C@H]1C[C@@H]1C,58 ± 3

isomer,energy
CC/C(C)=N\C(=N)PC,0
C=C(C)N/C(NC)=P\C,45 ± 3
C=C(C)/N=C(\NC)PC,45 ± 3